Lowest calculated barriers found (gas phase, no zero-point energy; relative to separate molecules; products apart, ions in contact; closed-shell steps only)

Reactant: CC1=C(S)CCN1C
Product: CN1CC[C@H]2S[C@]21C
Reaction energy: -4 ± 1 kcal/mol
Barrier: 41 ± 1 kcal/mol

Reactant: CC1=C(S)CCN1C
Product: C=C1C(=S)CCN1C.[H][H]
Reaction energy: 30 ± 1 kcal/mol
Barrier: 55 ± 1 kcal/mol

Reactant: CC1=C(S)CCN1C
Product: C=C1[C-](S)CC[NH+]1C
Reaction energy: 52 ± 1 kcal/mol
Barrier: 75 ± 1 kcal/mol

Reactant: CC1=C(S)CCN1C
Product: CN1CC=CC1(C)S
Reaction energy: 5 ± 1 kcal/mol
Barrier: 81 ± 1 kcal/mol

Reactant: C#CN=C=C.C1=COPC=C1
Product: C#CN1C(=C)[C@H]2C=C[C@@H]1PO2
Reaction energy: -33 ± 1 kcal/mol
Barrier: 24 ± 1 kcal/mol

Reactant: C#CN=C=C.C1=COPC=C1
Product: C=C=NC1=C[C@H]2C=C[C@@H]1OP2
Reaction energy: -54 ± 1 kcal/mol
Barrier: 25 ± 1 kcal/mol

Reactant: C#CN=C=C.C1=COPC=C1
Product: C=C=NC1=C[C@H]2C=C[C@@H]1PO2
Reaction energy: -54 ± 1 kcal/mol
Barrier: 27 ± 1 kcal/mol

Reactant: OC1CBPC1.[O-]C12O[S+]1N2Cl
Product: O=C=NCl.OC1CBOSPC1
Reaction energy: -55 ± 1 kcal/mol
Barrier: 3 ± 1 kcal/mol

Reactant: OC1CBPC1.[O-]C12O[S+]1N2Cl
Product: O[C@]1(O[C@H]2CBPC2)OSN1Cl
Reaction energy: 1 ± 1 kcal/mol
Barrier: 37 ± 1 kcal/mol

Reactant: CN1CC1OCl.N#COC(=O)F
Product: N#CO[C@](O)(F)CN1C[C@@H]1OCl
Reaction energy: -16 ± 1 kcal/mol
Barrier: 78 ± 1 kcal/mol

Reactant: C=CC(Br)OC(C)=N
Product: CC(=O)NC/C=C\Br
Reaction energy: -15 ± 1 kcal/mol
Barrier: 40 ± 1 kcal/mol

Reactant: C=CC(Br)OC(C)=N
Product: CC(=O)NC/C=C/Br
Reaction energy: -14 ± 1 kcal/mol
Barrier: 42 ± 1 kcal/mol

Reactant: C=CC(Br)OC(C)=N
Product: CC(=O)N[C@H]1C[C@@H]1Br
Reaction energy: -6 ± 1 kcal/mol
Barrier: 60 ± 1 kcal/mol

Reactant: C=CC(Br)OC(C)=N
Product: C=CC(O)Br.CC#N
Reaction energy: 8 ± 1 kcal/mol
Barrier: 60 ± 1 kcal/mol

Reactant: C=CC(Br)OC(C)=N
Product: C=C=CBr.CC(N)=O
Reaction energy: 18 ± 1 kcal/mol
Barrier: 61 ± 1 kcal/mol

Reactant: C=CC(Br)OC(C)=N
Product: CC1=N[C@H](C)[C@@H](Br)O1
Reaction energy: -19 ± 1 kcal/mol
Barrier: 78 ± 1 kcal/mol

Reactant: C#COC(C)(CCl)CSCO
Product: C=C(CCl)CSCO.C=C=O
Reaction energy: -18 ± 1 kcal/mol
Barrier: 29 ± 1 kcal/mol

Reactant: C#COC(C)(CCl)CSCO
Product: C#COC(C)(CS)CCl.C=O
Reaction energy: 17 ± 1 kcal/mol
Barrier: 54 ± 1 kcal/mol

Reactant: C#COC(C)(CCl)CSCO
Product: C#COC(C)(C=S)CCl.CO
Reaction energy: 26 ± 1 kcal/mol
Barrier: 66 ± 1 kcal/mol

Reactant: C#COC(C)(CCl)CSCO
Product: C=C1CC(CCl)(CSCO)O1
Reaction energy: -27 ± 1 kcal/mol
Barrier: 82 ± 2 kcal/mol

Reactant: CC1=C(Br)NC(C)C=C1
Product: CC1=CCC(C)N=C1Br
Reaction energy: -5 ± 1 kcal/mol
Barrier: 45 ± 1 kcal/mol

Reactant: CC1=C(Br)NC(C)C=C1
Product: Cc1ccc(C)[nH+]c1.[Br-]
Reaction energy: -17 ± 1 kcal/mol
Barrier: 50 ± 1 kcal/mol

Reactant: CC1=C(Br)NC(C)C=C1
Product: Cc1ccc[nH+]c1C.[Br-]
Reaction energy: -16 ± 1 kcal/mol
Barrier: 64 ± 2 kcal/mol

Reactant: CC1=C(Br)NC(C)C=C1
Product: CC1=C[C@H]2C[C@H]2N[C@@H]1Br
Reaction energy: 9 ± 1 kcal/mol
Barrier: 71 ± 2 kcal/mol

Reactant: CC/C(Br)=N/O.O=C(F)CF
Product: CC/C(Br)=N/OC(=O)CF.F
Reaction energy: -3 ± 1 kcal/mol
Barrier: 34 ± 1 kcal/mol

Reactant: CC/C(Br)=N/O.O=C(F)CF
Product: C/C=C(\Br)N(O)C(O)(F)CF
Reaction energy: 8 ± 1 kcal/mol
Barrier: 37 ± 1 kcal/mol

Reactant: CC/C(Br)=N/O.O=C(F)CF
Product: CC[C@](Br)(N=O)[C@@](O)(F)CF
Reaction energy: 11 ± 1 kcal/mol
Barrier: 44 ± 1 kcal/mol

Reactant: CC/C(Br)=N/O.O=C(F)CF
Product: CCC(Br)(NO)O/C(F)=C/F
Reaction energy: 23 ± 1 kcal/mol
Barrier: 47 ± 1 kcal/mol

Reactant: C=CC(OC(C)=N)c1cccs1
Product: CC(=O)NC/C=C/c1cccs1
Reaction energy: -21 ± 1 kcal/mol
Barrier: 34 ± 1 kcal/mol

Reactant: C=CC(OC(C)=N)c1cccs1
Product: C=C/C=C1/SC=CC1NC(C)=O
Reaction energy: -4 ± 1 kcal/mol
Barrier: 42 ± 1 kcal/mol

Reactant: C=CC(OC(C)=N)c1cccs1
Product: C=C[C@H]1OC(=C)N[C@@H]2C=CS[C@H]21
Reaction energy: 26 ± 1 kcal/mol
Barrier: 80 ± 1 kcal/mol

Reactant: C=CC(OC(C)=N)c1cccs1
Product: C=C[C@H]1OC(C)=N[C@@H]2C=CS[C@H]21
Reaction energy: 10 ± 1 kcal/mol
Barrier: 102 ± 1 kcal/mol

Reactant: C=CC(OC(C)=N)[Si](C)(C)C
Product: CC(=O)NC/C=C/[Si](C)(C)C
Reaction energy: -19 ± 1 kcal/mol
Barrier: 36 ± 1 kcal/mol

Reactant: C=NN(S)C(=C)O
Product: C#N.C/C(O)=N/S
Reaction energy: -26 ± 1 kcal/mol
Barrier: 34 ± 1 kcal/mol

Reactant: C=NN(S)C(=C)O
Product: C#N.C/C(O)=N\S
Reaction energy: -26 ± 1 kcal/mol
Barrier: 37 ± 1 kcal/mol

Reactant: C=NN(S)C(=C)O
Product: C=C=O.C=[N+]=[N-].S
Reaction energy: 23 ± 1 kcal/mol
Barrier: 59 ± 1 kcal/mol

Reactant: C=C(C)N(C)P1NS1.N[C@H]1O[C@@H]1C=O
Product: C=C(C)N(C)P1NS[C@H]2[C@@H](O[C@@H]2N)O1
Reaction energy: -30 ± 1 kcal/mol
Barrier: 34 ± 1 kcal/mol

Reactant: C=C(C)N(C)P1NS1.N[C@H]1O[C@@H]1C=O
Product: CN(P1NS1)C(C)(C)N[C@H]1O[C@@H]1C=O
Reaction energy: -13 ± 1 kcal/mol
Barrier: 48 ± 1 kcal/mol